Isomers by computed energy, kJ/mol (gas phase, no zero-point energy; best shapes found; from a machine-learned potential, ±2 kJ/mol)

isomer,energy
CN1[C@@H](ON)CP[C@]1(C)S,0
CC(=S)N(C)C(CP)ON,4
CN1[C@@H](CP)ON[C@@]1(C)S,26

---

isomer,energy
NC(CS)C(=O)O,0
NCC(S)C(=O)O,4
NCC(S)=C(O)O,84
OC1(O)NCC1S,112

---

isomer,energy
C=C(O)/C=C\C(C)=C\N,0
C/C(CN)=C1/C=C(O)C1,47
C=C(O)C=C=C(C)CN,57
C/C(C[NH3+])=C1/C=C([O-])C1,160

---

isomer,energy
O=C1C=C(Br)CCN1,0
CC1(Br)C=NC(=O)C1,28
C=C(Br)CCN=C=O,60
C=NC(=O)CC(=C)Br,130
C=N/C(O)=C\C(=C)Br,189